Computed reactant, transition state and product (gas phase, electronic energies; from a machine-learned potential, ±2 kJ/mol)

C=COCC(C)(C)S → CC1OCC(C)(C)S1

20
reactant, positions in Å
C 1.11 1.54 -2.51
C 0.27 1.97 -1.57
O -0.15 1.30 -0.46
C 0.37 -0.01 -0.30
C -0.18 -0.62 0.97
C 0.38 -2.03 1.11
C -1.71 -0.65 0.95
S 0.42 0.32 2.43
H 1.58 0.57 -2.50
H 1.33 2.20 -3.33
H -0.19 2.94 -1.61
H 1.46 0.03 -0.26
H 0.07 -0.62 -1.16
H 1.47 -2.03 1.07
H 0.00 -2.65 0.30
H 0.07 -2.47 2.06
H -2.05 -1.23 0.09
H -2.11 0.36 0.87
H -2.09 -1.11 1.85
H -0.05 1.51 2.04

20
transition state, 189 kJ/mol above the reactant
C 1.45 1.10 -1.93
C 0.38 0.21 -2.26
O -0.69 0.05 -1.58
C -0.75 0.57 -0.21
C -0.16 -0.44 0.77
C -0.16 0.26 2.12
C -1.06 -1.68 0.83
S 1.52 -0.97 0.30
H 2.19 1.16 -2.72
H 1.15 2.07 -1.55
H 0.42 -0.44 -3.12
H -0.21 1.52 -0.16
H -1.81 0.74 -0.03
H -1.17 0.58 2.41
H 0.50 1.13 2.11
H 0.21 -0.43 2.88
H -0.65 -2.38 1.54
H -1.12 -2.17 -0.14
H -2.07 -1.40 1.15
H 1.85 0.52 -0.98

20
product, -72 kJ/mol relative to the reactant
C 1.85 1.04 -1.87
C 0.94 -0.12 -1.51
O -0.42 0.23 -1.56
C -0.85 0.68 -0.29
C -0.42 -0.37 0.74
C -0.42 0.20 2.15
C -1.30 -1.61 0.64
S 1.28 -0.73 0.19
H 1.66 1.36 -2.89
H 1.70 1.87 -1.19
H 1.08 -0.94 -2.22
H -0.41 1.65 -0.04
H -1.93 0.78 -0.34
H -1.43 0.47 2.44
H 0.22 1.08 2.21
H -0.05 -0.54 2.86
H -0.91 -2.40 1.28
H -1.34 -1.98 -0.38
H -2.32 -1.38 0.97
H 2.90 0.73 -1.79

Changing bonds at start, saddle and product (Å; atoms numbered as listed): S8–H20 1.34, 1.98, 2.94; C1–H20 4.69, 1.19, 1.09; C2–S8 4.32, 3.04, 1.84


CCN(C)N(C)C(=O)F → C/C=N/C.C/N=C(/O)F

20
reactant, positions in Å
C -0.52 0.44 -2.05
C 0.33 -0.59 -1.33
N -0.06 -0.74 0.07
C 0.71 -1.77 0.76
N -0.03 0.47 0.78
C -1.32 0.91 1.29
C 1.12 1.16 0.89
O 2.20 0.88 0.48
F 0.93 2.32 1.57
H -0.36 1.44 -1.65
H -1.58 0.19 -1.96
H -0.26 0.46 -3.11
H 0.18 -1.57 -1.78
H 1.40 -0.34 -1.43
H 0.35 -1.86 1.78
H 1.79 -1.56 0.76
H 0.53 -2.72 0.25
H -1.19 1.74 1.97
H -1.78 0.07 1.82
H -1.97 1.20 0.47

20
transition state, 231 kJ/mol above the reactant
C -0.46 0.32 -2.28
C 0.26 -0.57 -1.30
N -0.35 -0.79 -0.12
C 0.08 -2.01 0.56
N 0.38 0.50 1.26
C -0.78 0.99 1.98
C 1.11 1.33 0.59
O 1.97 0.99 -0.25
F 0.84 2.66 0.67
H -0.78 1.24 -1.78
H -1.35 -0.16 -2.68
H 0.19 0.60 -3.11
H 0.81 -1.43 -1.71
H 1.29 0.11 -0.93
H -0.18 -1.95 1.61
H 1.15 -2.19 0.45
H -0.47 -2.83 0.09
H -0.46 1.54 2.86
H -1.36 0.13 2.30
H -1.41 1.64 1.37

20
product, +25 kJ/mol relative to the reactant
C -0.66 0.44 -2.50
C -0.29 -0.73 -1.65
N -0.81 -0.91 -0.50
C -0.36 -2.08 0.24
N 0.91 0.71 1.73
C -0.33 1.05 2.42
C 1.15 1.24 0.63
O 2.21 0.98 -0.13
F 0.41 2.15 0.01
H -1.42 1.03 -2.01
H -1.01 0.10 -3.47
H 0.22 1.06 -2.67
H 0.45 -1.43 -2.05
H 2.72 0.32 0.34
H 0.11 -1.75 1.17
H 0.35 -2.70 -0.32
H -1.23 -2.69 0.50
H -0.10 1.27 3.46
H -0.99 0.18 2.40
H -0.85 1.89 1.98

Changing bonds at start, saddle and product (Å; atoms numbered as listed): C2–H14 1.09, 1.29, 3.76; N3–N5 1.41, 2.03, 3.25; O8–H14 2.40, 1.30, 0.96


C[C@H]1OC(C)(C)[C@H]1/C=C/O → CC(C)=C/C=C/O.CC=O (retro-[2+2] cycloaddition)

24
reactant, positions in Å
C -2.08 -0.20 1.49
C -0.79 -0.85 1.06
O -0.92 -1.58 -0.18
C 0.29 -0.99 -0.71
C 1.42 -2.00 -0.70
C 0.06 -0.42 -2.08
C 0.37 -0.00 0.49
C 0.11 1.44 0.24
C 0.95 2.39 0.65
O 0.81 3.73 0.47
H -1.93 0.38 2.40
H -2.45 0.47 0.71
H -2.83 -0.96 1.67
H -0.44 -1.53 1.85
H 2.36 -1.53 -1.01
H 1.55 -2.42 0.29
H 1.19 -2.81 -1.39
H -0.78 0.28 -2.09
H -0.18 -1.23 -2.77
H 0.95 0.10 -2.44
H 1.29 -0.10 1.06
H -0.79 1.73 -0.30
H 1.86 2.17 1.19
H -0.01 3.90 -0.01

24
transition state, 238 kJ/mol above the reactant
C -1.84 -0.17 1.64
C -0.90 -0.97 0.78
O -1.38 -1.45 -0.34
C 0.60 -0.84 -0.79
C 1.38 -2.09 -0.60
C 0.18 -0.49 -2.17
C 0.55 0.10 0.27
C 0.17 1.50 0.04
C 0.65 2.51 0.78
O 0.31 3.82 0.67
H -1.33 0.27 2.50
H -2.32 0.62 1.06
H -2.62 -0.85 1.99
H -0.27 -1.63 1.39
H 2.41 -1.88 -0.92
H 1.41 -2.39 0.44
H 0.99 -2.90 -1.22
H -0.74 0.08 -2.15
H 0.04 -1.37 -2.77
H 0.97 0.14 -2.60
H 1.28 -0.05 1.06
H -0.57 1.72 -0.72
H 1.40 2.36 1.55
H -0.36 3.91 -0.01

24
product, +6 kJ/mol relative to the reactant
C -2.35 -0.63 1.04
C -1.54 -1.74 0.46
O -1.72 -2.21 -0.64
C 1.09 -0.43 -0.77
C 1.75 -1.77 -0.65
C 0.48 -0.15 -2.11
C 1.06 0.42 0.27
C 0.45 1.73 0.31
C 0.48 2.49 1.41
O -0.06 3.73 1.55
H -1.70 0.22 1.24
H -3.14 -0.33 0.35
H -2.78 -0.94 1.99
H -0.73 -2.13 1.10
H 2.55 -1.88 -1.39
H 2.17 -1.93 0.34
H 1.02 -2.57 -0.86
H 0.06 0.85 -2.19
H -0.32 -0.87 -2.30
H 1.22 -0.28 -2.90
H 1.55 0.10 1.19
H -0.05 2.11 -0.57
H 0.97 2.17 2.32
H -0.47 3.98 0.72

Bond lengths, start to saddle to product (Å; atoms in order): C2–C7 1.55, 1.88, 3.39; O3–C4 1.45, 2.11, 3.33